Isomers by computed energy, kJ/mol (electronic energies, gas phase; best shapes found; machine-learned potential, ±2 kJ/mol)

isomer,energy
NC(=O)CSSCF,0
N=C(O)CSSCF,52
N/C(O)=C\SSCF,74

isomer,energy
NCCSSCC=O,0
NCCSS/C=C/O,30
[NH3+]C[CH-]SSCC=O,150

isomer,energy
CCC/C(C)=C(/C)SCO,0
CC(SCO)C1(C)CCC1,21
CCC/C(C)=C(/C)CSO,35

isomer,energy
CSSCNC(C)=O,0
CSSC/N=C(\C)O,52
CSSCOC(C)=N,76
C=C(O)NCSSC,102